Calculated reactions (electronic energies, gas phase; relative to separate molecules; closed-shell steps only; from a machine-learned potential)

Reactions of OC(O)C1=NC1

| product | barrier (kcal/mol) | kind |
|---|---|---|
| CC#N.O=CO | 43 ± 1 | loss of formic acid |
| N#CCC(O)O | 45 ± 2 |  |
| O.O=CC1=NC1 | 47 ± 1 | loss of water |
| O=CO.[C]1CN1 | 49 ± 1 | loss of formic acid |
| [C-]#[N+]CC(O)O | 61 ± 1 |  |
| C1=NC1.O=CO | 70 ± 1 | loss of formic acid |
| N=C1CC1(O)O | 72 ± 2 |  |


Reactions of CC1(C#N)CC1.NC(N)CS

| product | barrier (kcal/mol) | kind |
|---|---|---|
| CC1(C(=N)NC(N)CS)CC1 | 59 ± 1 | addition |


Reactions of COOC(C)=C=C1CN1

| product | barrier (kcal/mol) | kind |
|---|---|---|
| C=O.CC(=O)/C=C1\CN1 | 13 ± 1 | loss of formaldehyde |
| CO/C(C(C)=O)=C1\CN1 | 16 ± 2 | [1,3] shift of a group |
| CC#CC1=NC1.C[OH+][O-] | 61 ± 1 |  |


Reactions of C=C=C(C)C(N)N(O)CO

| product | barrier (kcal/mol) | kind |
|---|---|---|
| CC#CC.N=CN(O)CO | 50 ± 1 |  |
| C#CC(C)C(N)[NH+]([O-])CO | 56 ± 1 |  |
| C=C=C(C)C(N)/N=C/O.O | 63 ± 1 | loss of water |
| C=C=C(C)/C(N)=N/CO.O | 66 ± 1 | loss of water |


Reactions of CCC(S)(Br)P(C)N

| product | barrier (kcal/mol) | kind |
|---|---|---|
| CCC(C)(S)P(N)Br | 35 ± 1 |  |
| Br.C/C=C(\S)P(C)N | 37 ± 1 | loss of hydrogen bromide |
| C/C=C(\Br)P(C)N.S | 60 ± 1 | loss of hydrogen sulfide |
| C/C=C(/Br)P(C)N.S | 62 ± 2 | loss of hydrogen sulfide |
| CC.CP(N)C(=S)Br | 80 ± 1 | loss of ethane |
| CCC(=S)Br.CPN | 86 ± 1 |  |


Reactions of CCOC(Br)Br.OC1(Cl)BS1

| product | barrier (kcal/mol) | kind |
|---|---|---|
| CC/[O+]=C/Br.OC(Cl)(Br)B[S-] | 23 ± 1 |  |


Reactions of COC/C=C(\N)[O-]

| product | barrier (kcal/mol) | kind |
|---|---|---|
| C=CC(=N)[O-].CO | 8 ± 1 | loss of methanol |
| COC/C=C(\[NH-])O | 37 ± 1 | [1,3] hydrogen shift |
| COCCC(=N)[O-] | 43 ± 1 | [1,3] hydrogen shift |
| CC(C[O-])C(N)=O | 58 ± 1 | [1,3] shift of a group |
| COC/[C-]=C(\N)O | 67 ± 1 | [1,3] hydrogen shift |
| NC1(O)[CH-]COC1 | 74 ± 1 |  |


Reactions of C=C(C)N[SiH3].C=NN=C

| product | barrier (kcal/mol) | kind |
|---|---|---|
| C=NNCCC(=C)N[SiH3] | 23 ± 1 | addition |
| C=NNCC/C(C)=N\[SiH3] | 28 ± 1 | addition |
| C=C(C)N[SiH2][N+](=C)[N-]C | 30 ± 1 | addition |
| C=NN([SiH3])CCC(C)=N | 30 ± 1 |  |
| C=NN(C)C/C(C)=N/[SiH3] | 42 ± 1 | addition |
| C=NN(C)CC(=C)N[SiH3] | 43 ± 1 | addition |